Isomers by computed energy, kcal/mol (gas phase, electronic energies; best shapes found; from a machine-learned potential, ±0.4 kcal/mol)

isomer,energy
CCOC1=C(S)C(=O)CC=N1,0.0
CCOC1=NC[C@H]2S[C@@H]1C2=O,6.2
CCOC1=NCCC(=O)C1=S,7.8
C=C/N=C(/OCC)C(=S)C=O,31.1

---

isomer,energy
C=C(F)C(N)=O,0.0
N=C=C(F)CO,45.8
NC1=C(F)CO1,49.1
N/C(F)=C1/CO1,55.9
F[C@]12CO[C@H]1N2,59.6